Loss of methanethiol, calculated (gas phase, no zero-point energy; products apart; closed-shell steps only; from a machine-learned potential, ±0.6 kcal/mol)

barrier, reaction energy in kcal/mol
C#CC(O)(SC)/C(=C\F)CC>>C#CC(=O)/C(=C\F)CC.CS  43  7
CSC1CN(O)ON1>>CS.ON1CC=NO1  58  12
CS[C@H]1N[C@@H]1c1ccc(C#N)cc1>>CS.N#Cc1ccc(C2C=N2)cc1  67  32
CS[C@H]1N[C@@H]1CO>>CS.OCC1C=N1  68  33
COC[C@H]1N[C@@H]1SC>>COCC1C=N1.CS  69  33
CS[C@H]1N[C@@H]1C>>CC1C=N1.CS  70  33